Calculated relative energies of isomers, kcal/mol (electronic energies, gas phase; best shapes found; ±0.7 kcal/mol)

isomer,energy
O=CC1CCN=C=C1NO,0.0
O=CC1CCN1C#CNO,15.3
ONC#CN1CCC=CO1,38.3

isomer,energy
C[Si@H](N)[C@@H]1C=C([SiH2]O)[C@@H](N)S1,0.0
C[Si@H](N)[C@@H](S)[C@@H](C=C=N)[SiH2]O,31.9
C[Si@H](N)[C@@H](S)[C@@H](C#CN)[SiH2]O,39.0